Isomers, calculated energies in kJ/mol (gas phase, electronic energies; best shapes found; machine-learned potential, ±2 kJ/mol)

CSC(=O)CC(C)=O < CSC(=O)CCC=O < C=CCOC(=O)SC < CSC(=O)/C=C/CO < CSC(=O)/C=C\CO < CSC(=O)CC1CO1 < CS/C(O)=C\C1CO1
0, 18, 52, 67, 68, 118, 198

O=C(CCF)SCCF < O/C(=C\CF)SCCF < O/C(=C/CF)SCCF
0, 80, 84